Isomers, calculated energies in eV (gas phase, no zero-point energy; best shapes found)

isomer,energy
N=C(N)N(O)CN,0.00
NC1(N)NCN1O,0.71 ± 0.02
N=C([NH-])[NH+](O)CN,0.83 ± 0.02

---

isomer,energy
FC1C[SiH2]C=N1,0.00
FC1C=NC[SiH2]1,0.42 ± 0.02
F/C=C/N1C[SiH2]1,1.38 ± 0.02
F[C@@H]1[C@@H]2[SiH2]CN12,1.56 ± 0.02
FC1[C-]2[SiH2]C[NH+]21,3.38 ± 0.02

---

isomer,energy
CCCP(C)NCNP=O,0.00
CCC1P(C)NCNP1O,0.07 ± 0.03
C=NP(C)C(CC)P(N)O,0.65 ± 0.03
C=NP(O)C(CC)P(C)N,0.75 ± 0.03
CCCP(O)NC/N=P/C,1.09 ± 0.03
CCC1P(O)[N-]C[NH2+]P1C,1.78 ± 0.03
CCCP([O-])NC/[NH+]=P/C,1.88 ± 0.09

---

isomer,energy
C[C@@H]1NN[C@H](C)[C@H]1Cl,0.00
C[C@@H]1[C@@H](Cl)[C@H](C)N1N,0.66 ± 0.02
C=C[C@@H](Cl)[C@H](C)NN,0.70 ± 0.02